Isomers by computed energy, kcal/mol (electronic energies, gas phase; best shapes found; machine-learned potential, ±0.7 kcal/mol)

isomer,energy
CCC1(C)CCC(S)=CN1,0.0
CCC1(C)CCC(=S)CN1,4.5
CCC1CCC(=S)CNC1,10.6
CCC(C)CCC(=S)C=N,15.2
CCC(=S)C/N=C(/C)CC,16.4
CCC(=S)C/N=C(\C)CC,16.6
CC[C@]1(C)CC[C@@]2(S)CN12,17.7
C=C(CC)CCC(=S)CN,22.3
C=NC(C)(CC)CCC=S,26.5